Isomers by computed energy, kcal/mol (gas phase, electronic energies; best shapes found; machine-learned potential)

N=CCC(=C=O)/N=N/F  0.0
N=CCC([O-])=C=[N+]=NF  29.7 ± 0.7
C=CNN(F)N=C=C=O  55.4 ± 0.6

CC1ON=C1C=O  0.0
C/C=C(/C=O)N=O  4.4 ± 2.1
CC1OC=C1N=O  24.4 ± 0.5

COc1c[nH]c(Cl)c1F  0.0
COC1=C(F)C(Cl)=NC1  2.6 ± 0.6
C=N/C(Cl)=C(/F)C(C)=O  2.9 ± 0.6
COC1C=NC(Cl)=C1F  17.1 ± 0.6

C[N+]1=CC(=O)C1(C)O  0.0
C/N=C/C=[O+]/C(C)=O  4.3 ± 0.6
C=C(O)/[O+]=C/C=N/C  24.1 ± 0.6
CNC=C=[O+]C(C)=O  27.1 ± 0.6

N=C(N=O)C(Br)C=S  0.0
N=C([NH+]=O)/C(Br)=C\[S-]  7.2 ± 0.6
O=N/C(=C/C=S)NBr  14.9 ± 0.6
S=CC(Br)C1=NON1  25.3 ± 0.6
BrC1CSN2ON=C12  27.9 ± 0.6
S[C@@H]1[C@H](Br)C2=NON21  55.7 ± 0.6

O=C=C[SiH]1CCC=N1  0.0
[O-]C#C[SiH]1CCC=[NH+]1  24.9 ± 0.6
OC#C[SiH]1CCC=N1  31.3 ± 0.6
CC/C=N\[SiH]=C=C=O  36.0 ± 0.6
O=C=C1N2CCC[SiH]12  46.6 ± 0.6